Calculated reaction energies (electronic energies, gas phase; reactants and products apart; closed-shell steps only; ±3 kJ/mol)

product, reaction energy (kJ/mol)

C/C(O)=C(\O)S.OCC1=NCC1
C[C@](O)(C(=O)S)[C@@]1(CO)CCN1	-152  (addition)
CC(=O)[C@](O)(S)[C@]1(CO)CCN1	-126  (addition)
C[C@](O)(C(=O)S)N1CC[C@H]1CO	-139  (addition)
C[C@](O)([C@@H](O)S)N1CC/C1=C/O	-73  (addition)


CC(C)(Cl)C1(C)CC1=S
C=C(C)C1(C)CC1=S.Cl	84  (loss of hydrogen chloride)
C=C(CC=S)C(C)(C)Cl	-45
C/C(=C\C=S)C(C)(C)Cl	-72


CO[C@H](/N=C/N)[C@@H](O)CBr
C=O.NC/N=C/C(O)CBr	101  (loss of formaldehyde)
COC/N=C/N.O=CCBr	95


C=C(C)SC(S)NSC
CC(C)=S.CSNC=S	2
CC(C)=S.CS/N=C/S	33
C=C(C)SC([S-])[NH2+]SC	102  ([1,3] hydrogen shift)
C=C(C)S/C=N/SC.S	48  (loss of hydrogen sulfide)


C/C=N/C#CC=N
C=CNC#CC=N	17  ([1,3] hydrogen shift)
CCN=C=C=C=N	-5  ([1,5] hydrogen shift)
CC1=NC1=C=CN	95


CN1CCC(Cl)(C=O)CC1
CN1CC=C(C=O)CC1.Cl	60  (loss of hydrogen chloride)
CN1CC[C@]2(Cl)CO[C@H]1C2	-9
CN1CCC(C(=O)Cl)CC1	-43
CN1CC[C@H](C=O)[C@H](Cl)C1	8
C=CN(C)CC/C(Cl)=C\O	114
CN1CCC(=C=O)CC1.Cl	85  (loss of hydrogen chloride)


C#CC(C)(C)C.FC1NC=C1Cl
CC(C)(C)/C=C/[C@]1(Cl)C=N[C@@H]1F	-199  (addition)
C=C(C(C)(C)C)[C@]1(Cl)C=N[C@@H]1F	-181  (addition)


C#CS.NCOCBr
S/[C-]=C/[NH2+]COCBr	108  (addition)
NCOC/C(S)=C\Br	-153


CCC(O)(Br)C=O
Br.CCC(=O)C=O	63  (loss of hydrogen bromide)
Br.C/C=C(\O)C=O	59  (loss of hydrogen bromide)
Br.C/C=C(/O)C=O	74  (loss of hydrogen bromide)
Br.CCC(O)=C=O	149  (loss of hydrogen bromide)
C[C@H](Br)[C@@H](O)C=O	15
C=C.O/C=C(\O)Br	178  (loss of ethylene)


CC(C)C(N)(O)CC#CC=O
C=C=CC=O.CC(C)C(N)=O	-24
CC(C)C(=O)CC#CC=O.N	38  (loss of ammonia)
C=C=CC=O.CC(C)C(=N)O	23
CC(C)C(=N)CC#CC=O.O	56  (loss of water)


BCC(=O)CF.CCC#CPO
CCC1=C[BH-](CC(=O)CF)[PH]1=[OH+]	-217
BCC(O)(CF)C(=C=PO)CC	-70  (addition)
BCC(O)(CF)C(=C=CC)PO	-59  (addition)
BCC(CF)OP(O)C#CCC	-126  (addition)
BCC(CF)OC(=C=CC)PO	8  (addition)


C[C@]12C[C@H](Br)[C@H](O1)S2
CC(=O)CC(Br)C=S	-50
CC(=S)CC(Br)C=O	-39